Calculated reactions, lowest barriers found (electronic energies, gas phase; products apart; closed-shell steps only)

**OCC[C@@H]1O[C@H]1c1ccncc1**
* O=CC(CCO)c1ccncc1, energy change -16.4 ± 0.8 kcal/mol, Ea = 66.2 ± 2.2 kcal/mol
* O=C(/C=C1/C=CN=CC1)CCO, energy change -0.4 ± 0.8 kcal/mol, Ea = 74.7 ± 0.8 kcal/mol
* C=O.C[C@@H]1O[C@H]1c1ccncc1, energy change 19.0 ± 0.8 kcal/mol, Ea = 94.9 ± 0.8 kcal/mol
**CC(=O)[C@@H]1O[C@@H]1c1ccc(F)cc1**
* CC(=O)C(=O)Cc1ccc(F)cc1, energy change -23.2 ± 0.9 kcal/mol, Ea = 59.8 ± 2.2 kcal/mol
**CC(C)[C@@H]1O[C@H]1C#N**
* CC(C)=CC(O)C#N, energy change -10.2 ± 0.6 kcal/mol, Ea = 63.3 ± 0.6 kcal/mol
* C=C(C)C.N#CC=O, energy change 10.2 ± 0.6 kcal/mol, Ea = 67.6 ± 0.6 kcal/mol
* CC(C)C(C#N)C=O, energy change -21.1 ± 0.6 kcal/mol, Ea = 69.6 ± 2.1 kcal/mol
* C/C=C/C.N#CC=O, energy change 11.4 ± 0.6 kcal/mol, Ea = 74.5 ± 0.6 kcal/mol
**Fc1ccc([C@@H]2O[C@H]2CCl)cc1**
* O=C(CCl)Cc1ccc(F)cc1, energy change -22.0 ± 0.8 kcal/mol, Ea = 51.0 ± 2.2 kcal/mol
* Fc1ccc([CH-]/[O+]=C\CCl)cc1, energy change 36.3 ± 0.8 kcal/mol, Ea = 62.2 ± 2.2 kcal/mol
* O=C(CCCl)c1ccc(F)cc1, energy change -26.7 ± 0.8 kcal/mol, Ea = 65.2 ± 2.2 kcal/mol
* OC(/C=C/Cl)c1ccc(F)cc1, energy change -7.2 ± 0.8 kcal/mol, Ea = 65.3 ± 0.8 kcal/mol
* O=C(/C=C1/C=CC(F)=CC1)CCl, energy change 4.1 ± 0.8 kcal/mol, Ea = 66.4 ± 0.8 kcal/mol
* C=C1OC1c1ccc(F)cc1.Cl, energy change 24.3 ± 0.8 kcal/mol, Ea = 75.8 ± 0.9 kcal/mol
**CC#C[C@@H]1O[C@@H]1[C@@H]1CO1**
* CC#CCC(=O)C1CO1, energy change -25.2 ± 0.4 kcal/mol, Ea = 53.9 ± 2.0 kcal/mol
* CC#C[C@@H]1O[C@@H]1CC=O, energy change -22.6 ± 0.4 kcal/mol, Ea = 62.9 ± 2.0 kcal/mol
* CC#C[C@@H]1[C@H]([O-])[C@@H]2C[O+]12, energy change 55.5 ± 0.4 kcal/mol, Ea = 64.0 ± 0.4 kcal/mol
* C=C=C=C[C@H](O)[C@@H]1CO1, energy change -2.3 ± 0.4 kcal/mol, Ea = 67.5 ± 0.4 kcal/mol
* CC#CC1O/C1=C/CO, energy change -3.9 ± 0.4 kcal/mol, Ea = 73.0 ± 0.4 kcal/mol
* CC#CC(O)/C=C1\CO1, energy change -2.9 ± 0.4 kcal/mol, Ea = 74.2 ± 0.4 kcal/mol
**O[C@@H]1O[C@@H]1F**
* F.O=CC=O, energy change -4.0 ± 0.3 kcal/mol, Ea = 24.2 ± 0.4 kcal/mol
* O=CC(O)F, energy change -17.2 ± 0.3 kcal/mol, Ea = 31.3 ± 0.3 kcal/mol
* O=C(O)CF, energy change -32.7 ± 0.3 kcal/mol, Ea = 67.0 ± 2.0 kcal/mol
**CC(C)[C@@H]1O[C@H]1[N+](=O)[O-]**
* CC(C)C(C=O)ON=O, energy change -18.4 ± 0.6 kcal/mol, Ea = 45.4 ± 0.6 kcal/mol
* CC(C)C(C=O)[N+](=O)[O-], energy change -19.2 ± 0.6 kcal/mol, Ea = 53.0 ± 0.7 kcal/mol
* CC(C)C1OC=[N+]([O-])O1, energy change -0.1 ± 0.6 kcal/mol, Ea = 55.3 ± 0.7 kcal/mol
* CC(C)[C@@H]1O[C@H]1ON=O, energy change -2.1 ± 0.6 kcal/mol, Ea = 59.5 ± 0.6 kcal/mol
* CC(C)C1O/C1=[N+](\[O-])O, energy change 31.5 ± 0.6 kcal/mol, Ea = 64.6 ± 0.7 kcal/mol
**FC[C@@H]1O[C@H]1S**
* OC(C=S)CF, energy change -14.9 ± 0.4 kcal/mol, Ea = 37.5 ± 0.4 kcal/mol
* O=CC(S)CF, energy change -20.9 ± 0.4 kcal/mol, Ea = 49.7 ± 0.5 kcal/mol
* O=C(S)CCF, energy change -33.0 ± 0.4 kcal/mol, Ea = 60.3 ± 2.0 kcal/mol
* OC(S)/C=C/F, energy change -11.3 ± 0.4 kcal/mol, Ea = 66.0 ± 0.4 kcal/mol
* F[C@@H]1CO[C@H]1S, energy change -3.2 ± 0.4 kcal/mol, Ea = 73.5 ± 0.4 kcal/mol
* C=C1OC1S.F, energy change 17.6 ± 0.4 kcal/mol, Ea = 76.9 ± 0.4 kcal/mol
**CC(C)[C@@H]1O[C@H]1C(=O)O**
* CC(C)C(=O)CC(=O)O, energy change -26.0 ± 0.4 kcal/mol, Ea = 59.1 ± 2.0 kcal/mol
* CC(C)C1CO1.O=C=O, energy change -4.6 ± 0.4 kcal/mol, Ea = 77.5 ± 0.4 kcal/mol
* CC(C)C1OC1=C(O)O, energy change 39.3 ± 0.4 kcal/mol, Ea = 78.5 ± 0.4 kcal/mol
**C#C[C@@H]1O[C@@H]1C#N**
* N#CC=C=CC=O, energy change -29.8 ± 0.5 kcal/mol, Ea = 80.0 ± 0.5 kcal/mol
**CC#C[C@@H]1O[C@@H]1CC(C)=O**
* CC=C=CO/C=C/C(C)=O, energy change -3.0 ± 0.4 kcal/mol, Ea = 44.7 ± 0.4 kcal/mol
* C=C=C=CC(O)CC(C)=O, energy change -1.9 ± 0.4 kcal/mol, Ea = 65.5 ± 0.4 kcal/mol
* CC#CC(=O)CCC(C)=O, energy change -26.4 ± 0.4 kcal/mol, Ea = 65.8 ± 2.0 kcal/mol
* CC#C[C@@H]1O[C@@H]1/C=C(/C)O, energy change 5.5 ± 0.4 kcal/mol, Ea = 68.5 ± 0.4 kcal/mol
**CC(C)(C)[C@@H]1O[C@H]1O**
* CC(C)(C)C(O)C=O, energy change -16.6 ± 0.3 kcal/mol, Ea = 41.6 ± 0.3 kcal/mol
* CC(C)(C)C(=O)CO, energy change -20.2 ± 0.3 kcal/mol, Ea = 55.2 ± 0.3 kcal/mol
* CC(C)(C)CC(=O)O, energy change -40.2 ± 0.3 kcal/mol, Ea = 63.3 ± 2.0 kcal/mol